Isomers by computed energy, eV (electronic energies, gas phase; best shapes found; from a machine-learned potential)

CC1C[SiH2]C(=O)CC(=O)O1  0.00
C=CC[SiH2]C(=O)OC(C)=O  0.18 ± 0.03
C/C=C\[SiH2]C(=O)OC(C)=O  0.28 ± 0.03
C=C1OC(=O)[SiH2]CC(C)O1  0.71 ± 0.03
C=C(O)OC(C)C[SiH]=C=O  1.99 ± 0.03

O/C(=C/CCl)N=C=S  0.00
C=C/C(O)=N/C(=S)Cl  0.03 ± 0.02
O=C=CC/N=C(/S)Cl  0.69 ± 0.02
OC1=CCN1C(=S)Cl  0.78 ± 0.02
O=C1C=CN1C(S)Cl  1.12 ± 0.02

Cl[SiH2]C1CCC1  0.00
CC/C=C(\[SiH3])Cl  1.36 ± 0.02
[SiH3]C1(Cl)CCC1  1.56 ± 0.02

CC(=N)P  0.00
CPC=N  0.07 ± 0.01
CC1NP1  0.16 ± 0.01
C/C=[NH+]/[PH-]  0.72 ± 0.01

C=C/N=C(/C)C=C=CBr  0.00
C/C=N/C(C)=C\C#CBr  0.06 ± 0.03
CC1=N[C@H](C)[C@@H]1C#CBr  0.36 ± 0.03
C=C=NC(C)C=C=CBr  0.49 ± 0.03

C=NC(C)/C(=C/C)NC=O  0.00
C/C=C1\N[C@H](O)C=N[C@@H]1C  0.02 ± 0.03
CCC(=N)C(C)/N=C\C=O  0.42 ± 0.03
C/C=C(\N)C(C)/N=C\C=O  0.59 ± 0.03
CC[C-]1[NH+]=C(O)C=NC1C  0.84 ± 0.03

FC1(Cl)CCCSC1  0.00
C[C@H]1C[C@](F)(Cl)CS1  0.09 ± 0.02
FC1(CCl)CCCS1  0.11 ± 0.02
FC1(CCl)CCSC1  0.15 ± 0.02
FCC1(Cl)CCCS1  0.26 ± 0.02
CC(F)(Cl)CCC=S  0.76 ± 0.02
C=CCC(F)(Cl)CS  0.96 ± 0.02

CCC(C#CC(C)=O)NCS  0.00
CCC(C#CC(C)=O)[NH2+]C[S-]  0.95 ± 0.03
CC(O)=C=C1[C@H](C)[C@H]1NCS  1.26 ± 0.03

O=CC1=CCNC1  0.00
C=NCC(=C)C=O  0.53 ± 0.02
C=NC/C=C/C=O  0.58 ± 0.02
C=CC1(C=O)CN1  0.90 ± 0.02
O=C[C@H]1[C@H]2CN[C@@H]12  1.60 ± 0.02
[O-]/C=C1\CC=[NH+]C1  1.66 ± 0.02
C=NCC=C=CO  1.69 ± 0.02

CC1=CCOC(C)C1  0.00
C/C=C/C(C)=C\CO  0.55 ± 0.01
C/C=C\C(C)=C/CO  0.72 ± 0.02
C=CC/C(C)=C\CO  0.80 ± 0.02